Computed reactions, easiest found (gas phase, electronic energies; products apart; ±0.6 kcal/mol)

Reactant: C=C(C)N(C)C(F)C=O
Product: C=C1C[C@H](O)[C@H](F)N1C
Barrier: 37.1 kcal/mol
Reaction energy: -17.8 kcal/mol

Reactant: C=C(C)N(C)C(F)C=O
Product: C[C@H]1CC(=O)[C@H](F)N1C
Barrier: 48.6 kcal/mol
Reaction energy: -22.6 kcal/mol

Reactant: C=C(C)N(C)C(F)C=O
Product: C/N=C(\C)CO/C=C/F
Barrier: 53.9 kcal/mol
Reaction energy: 16.1 kcal/mol

Reactant: C=C(C)N(C)C(F)C=O
Product: C=C1COCC(F)N1C
Barrier: 64.1 kcal/mol
Reaction energy: -5.3 kcal/mol

Reactant: C[C@H]1N[C@@]2(CN2)C(Br)=CO1
Product: CC1N=C(CN)C(Br)=CO1
Barrier: 45.8 kcal/mol
Reaction energy: -15.5 kcal/mol

Reactant: C[C@H]1N[C@@]2(CN2)C(Br)=CO1
Product: C/C=N/C1(/C(Br)=C\O)CN1
Barrier: 47.2 kcal/mol
Reaction energy: 9.2 kcal/mol

Reactant: C[C@H]1N[C@@]2(CN2)C(Br)=CO1
Product: CC=N.O=C/C(Br)=C1/CN1
Barrier: 47.3 kcal/mol
Reaction energy: 36.3 kcal/mol

Reactant: C[C@H]1N[C@@]2(CN2)C(Br)=CO1
Product: C/C=N\[C@]1([C@@H](Br)C=O)CN1
Barrier: 58.5 kcal/mol
Reaction energy: 9.7 kcal/mol

Reactant: C[C@H]1N[C@@]2(CN2)C(Br)=CO1
Product: C/C=N/[C@]1([C@H](Br)C=O)CN1
Barrier: 59.6 kcal/mol
Reaction energy: 4.3 kcal/mol

Reactant: C[C@H]1N[C@@]2(CN2)C(Br)=CO1
Product: C=CO/C=C(/Br)C1(N)CN1
Barrier: 80.9 kcal/mol
Reaction energy: 25.5 kcal/mol

Reactant: C=C=C1CC[C@H](O)[C@H](C)O1
Product: C=CC(=O)CCC(O)C=C
Barrier: 48.2 kcal/mol
Reaction energy: -12.4 kcal/mol

Reactant: C=C=C1CC[C@H](O)[C@H](C)O1
Product: C=C[C@]12CC[C@H](O1)[C@H](C)O2
Barrier: 57.5 kcal/mol
Reaction energy: -22.3 kcal/mol

Reactant: C=C=C1CC[C@H](O)[C@H](C)O1
Product: C=C=C(O)CCC(O)C=C
Barrier: 69.6 kcal/mol
Reaction energy: 15.0 kcal/mol

Reactant: C=C=C1CC[C@H](O)[C@H](C)O1
Product: C=C=C1CC=CC(C)O1.O
Barrier: 77.9 kcal/mol
Reaction energy: 14.7 kcal/mol

Reactant: C=C=C1CC[C@H](O)[C@H](C)O1
Product: C=C=C(CC)OC(C)C=O
Barrier: 92.3 kcal/mol
Reaction energy: 11.0 kcal/mol

Reactant: C=C=C1CC[C@H](O)[C@H](C)O1
Product: C=C=C(CCC=O)OCC
Barrier: 95.3 kcal/mol
Reaction energy: 9.9 kcal/mol

Reactant: [BH2-]=C1CC(F)=C=[NH+]1
Product: BC1C=C(F)[C]N1
Barrier: 16.7 kcal/mol
Reaction energy: -11.3 kcal/mol

Reactant: [BH2-]=C1CC(F)=C=[NH+]1
Product: BC1=CC(F)[C]N1
Barrier: 16.9 kcal/mol
Reaction energy: -8.8 kcal/mol

Reactant: [BH2-]=C1CC(F)=C=[NH+]1
Product: BC1=NC=C(F)C1
Barrier: 46.5 kcal/mol
Reaction energy: -43.1 kcal/mol